Loss of isocyanic acid: 9 computed examples (electronic energies, gas phase; products apart; closed-shell steps only; ±0.6 kcal/mol)

reaction energy in kcal/mol
N=C=C(CO)OC=N → N=C=O.NC#CCO: -1.3
CCCC(C)(C)C(N)=O → CCCC(C)C.N=C=O: 16.9
N=CC#CSC(=N)O → N=C=O.N=CC=C=S: -15.6
NC(=O)CC1=CNO1 → C=C1CNO1.N=C=O: 16.0
C[C@@](S)(OC#N)[C@@H]1CC[C@H]1Cl → C/C(S)=C1/CCC1Cl.N=C=O: -6.0
N#COC(=S)CCl → N=C=O.S=C=CCl: 0.5
NC(=O)C(Cl)CO → N=C=O.OCCCl: 17.6
O=C=NC(=O)N1OC1O → N=C=O.O=C=NOC=O: 1.2
C[C@@](S)(OC#N)[C@@H]1CC[C@H]1Cl → CC(=S)[C@@H]1CC[C@H]1Cl.N=C=O: -10.1